Easiest reactions found, calculated (gas phase, no zero-point energy; reactants and products apart; closed-shell steps only)

**C=CN(C)C.O=C1C=CC(=O)C=C1**
→ CN(C)[C@@H]1C[C@@H]2C(=O)C=CC(=O)[C@@H]21: barrier 103 ± 4 kJ/mol, reaction energy -61 ± 4 kJ/mol


**BC.O=C1C=CC(=O)C(O)=C1**
→ CBC1CC(=O)C=C(O)C1=O: barrier -11 ± 3 kJ/mol, reaction energy -133 ± 3 kJ/mol
→ CBC1(O)CC(=O)C=CC1=O: barrier 40 ± 3 kJ/mol, reaction energy -76 ± 3 kJ/mol
→ CBOC1=C(O)CC(=O)C=C1: barrier 201 ± 3 kJ/mol, reaction energy -205 ± 3 kJ/mol
→ CBOC1=CCC(=O)C=C1O: barrier 206 ± 3 kJ/mol, reaction energy -216 ± 3 kJ/mol
→ CBC1C(=O)C=CC(O)=C1O: barrier 276 ± 4 kJ/mol, reaction energy -77 ± 3 kJ/mol


**C=[N+](C)[O-].O=C1C=CC(=O)C(C(F)(F)F)=C1**
→ CN1COC2(C=CC(=O)C(C(F)(F)F)=C2)O1: barrier 25 ± 5 kJ/mol, reaction energy -59 ± 5 kJ/mol
→ CN1C[C@@H]2C(=O)C=CC(=O)[C@]2(C(F)(F)F)O1: barrier 27 ± 5 kJ/mol, reaction energy -106 ± 5 kJ/mol


**C/C=N/C1ON(S)C1=O**
→ C/C=N/C=O.O=C=NS: barrier 83 ± 9 kJ/mol, reaction energy -156 ± 3 kJ/mol
→ C/C=N/C(O)C(=O)N=S: barrier 173 ± 3 kJ/mol, reaction energy -81 ± 9 kJ/mol
→ CC(S)/N=C\C(=O)N=O: barrier 210 ± 3 kJ/mol, reaction energy 46 ± 9 kJ/mol
→ C/C=N/C(C=O)ON=S: barrier 265 ± 3 kJ/mol, reaction energy 45 ± 3 kJ/mol


**O=C1C=CC(=O)C(O)=C1.O=[O+][O-]**
→ O=C1C=CC(=O)[C@@]2(O)OOO[C@@H]12: barrier 20 ± 2 kJ/mol, reaction energy -175 ± 2 kJ/mol
→ O=C1C(O)=CC(=O)[C@@H]2OOO[C@H]12: barrier 24 ± 2 kJ/mol, reaction energy -177 ± 2 kJ/mol


**CC1=C(C)NC(C)(C#N)OC1**
→ C/C(C#N)=N/C(C)=C(/C)CO: barrier 265 ± 3 kJ/mol, reaction energy 49 ± 3 kJ/mol
→ C/C(CO)=C(C)/N=C(\C)C#N: barrier 284 ± 3 kJ/mol, reaction energy 61 ± 3 kJ/mol
→ [CH2-]C1=C(C)COC(C)(C#N)[NH2+]1: barrier 359 ± 3 kJ/mol, reaction energy 283 ± 3 kJ/mol
→ CC1=NC(C)=C(C)CO1.[C-]#[NH+]: barrier 377 ± 9 kJ/mol, reaction energy 119 ± 3 kJ/mol
→ C.CC1=C(C)N=C(C#N)OC1: barrier 426 ± 3 kJ/mol, reaction energy 61 ± 3 kJ/mol